Calculated start, saddle point and product (electronic energies, gas phase; machine-learned potential, ±0.04 eV)

O=S(=O)(Cl)CC1C[O+]1[B-](F)(F)F → O=S(=O)(Cl)CC(F)COB(F)F

17
reactant, positions in Å
C 0.56 0.35 -1.42
S 2.27 0.34 -0.92
O 3.00 1.14 -1.84
O 2.65 -1.00 -0.64
Cl 2.17 1.33 0.83
C -0.32 -0.42 -0.49
C -1.77 -0.19 -0.48
O -0.93 0.39 0.55
H 0.59 -0.12 -2.40
H 0.25 1.39 -1.52
H 0.05 -1.36 -0.12
H -2.42 -0.98 -0.12
H -2.20 0.55 -1.14
B -1.03 -0.24 2.23
F -0.81 0.88 2.91
F -2.29 -0.72 2.24
F -0.06 -1.16 2.22

17
transition state, 1.64 eV above the reactant
C 0.61 0.31 -1.22
S 2.30 0.18 -0.64
O 3.09 0.90 -1.58
O 2.55 -1.18 -0.33
Cl 2.24 1.24 1.05
C -0.35 -0.61 -0.60
C -1.75 -0.18 -0.45
O -1.42 0.75 0.55
H 0.71 -0.05 -2.26
H 0.29 1.35 -1.21
H -0.01 -1.61 -0.39
H -2.42 -0.97 -0.11
H -2.15 0.33 -1.33
B -1.10 0.10 1.87
F -0.68 1.06 2.72
F -2.16 -0.64 2.31
F -0.02 -0.80 1.52

17
product, -0.52 eV relative to the reactant
C 0.86 0.32 -0.69
S 2.54 -0.17 -0.99
O 3.17 0.85 -1.76
O 2.55 -1.53 -1.41
Cl 3.36 -0.09 0.86
C 0.01 -0.74 -0.03
C -1.46 -0.45 -0.17
O -1.73 0.87 0.29
H 0.49 0.53 -1.69
H 0.88 1.25 -0.12
H 0.23 -1.72 -0.45
H -2.03 -1.18 0.40
H -1.75 -0.51 -1.21
B -2.36 1.09 1.46
F -2.50 2.32 1.88
F -2.84 0.11 2.20
F 0.32 -0.79 1.32

Changing bonds at start, saddle and product (Å; atoms numbered as listed): C6–O8 1.45, 2.08, 2.40; B14–F17 1.34, 1.45, 3.27; C6–F17 2.82, 2.15, 1.38